Computed reactions, easiest found (electronic energies, gas phase; products apart; machine-learned potential)

C=CC1=C(CC)CCSC1
  CCC12CC=C1CSCC2   ΔE +9.5 ± 0.7 kcal/mol, barrier 47.3 ± 0.7 kcal/mol
  C=CC(=C)C1(CC)CCS1   ΔE +17.1 ± 0.7 kcal/mol, barrier 66.0 ± 2.1 kcal/mol
  C=CC(=C)C(CC)CC=S   ΔE +20.4 ± 0.7 kcal/mol, barrier 70.7 ± 0.7 kcal/mol
  C1=C2CSCCC2CCC1   ΔE -18.9 ± 0.7 kcal/mol, barrier 80.1 ± 2.1 kcal/mol
  CC1CC=C2CSCC=C21.[H][H]   ΔE +14.9 ± 0.7 kcal/mol, barrier 103.2 ± 2.1 kcal/mol

N/N=C(F)\C=C\CO
  N=N/C(F)=C\CCO   ΔE +9.7 ± 0.6 kcal/mol, barrier 37.6 ± 0.6 kcal/mol
  N/N=C(/F)CC1CO1   ΔE +13.6 ± 0.6 kcal/mol, barrier 71.4 ± 0.6 kcal/mol
  C=C=C/C(F)=N\N.O   ΔE +23.8 ± 0.6 kcal/mol, barrier 80.0 ± 0.6 kcal/mol

CCC#CC(C)=C=C(C)[SiH3]
  CCC=C=C(C)C1=C(C)[SiH2]1   ΔE -0.2 ± 0.7 kcal/mol, barrier 46.4 ± 0.7 kcal/mol
  CC#CC(C)=C=C([SiH3])CC   ΔE -0.3 ± 0.7 kcal/mol, barrier 55.4 ± 0.7 kcal/mol
  C=C(C#CCC)/C=C(/C)[SiH3]   ΔE -9.7 ± 0.7 kcal/mol, barrier 69.1 ± 0.7 kcal/mol